Calculated reactions, lowest barriers found (gas phase, no zero-point energy; products apart; closed-shell steps only)

Reactant: CC1=C(COC(=O)F)C1
Product: C=C1CC1(C)OC(=O)F
Barrier: 150 ± 3 kJ/mol
Reaction energy: -50 ± 3 kJ/mol

Reactant: CC1=C(COC(=O)F)C1
Product: CC1=C[C@@]12CO[C@@H](F)O2
Barrier: 288 ± 3 kJ/mol
Reaction energy: 35 ± 3 kJ/mol

Reactant: CCC(=O)C(C)N=O
Product: C=CC(=O)CC.N=O
Barrier: 191 ± 2 kJ/mol
Reaction energy: 113 ± 2 kJ/mol

Reactant: CCC(=O)C(C)N=O
Product: C/C=N/O.CC=C=O
Barrier: 196 ± 2 kJ/mol
Reaction energy: 52 ± 2 kJ/mol

Reactant: CCC(=O)C(C)N=O
Product: CCC(=O)/C(C)=N\O
Barrier: 230 ± 2 kJ/mol
Reaction energy: -65 ± 2 kJ/mol

Reactant: CCC(=O)C(C)N=O
Product: CCC1(O)ON=C1C
Barrier: 248 ± 2 kJ/mol
Reaction energy: -13 ± 2 kJ/mol

Reactant: CCC(=O)C(C)N=O
Product: CCC(=O)CCN=O
Barrier: 300 ± 9 kJ/mol
Reaction energy: -2 ± 2 kJ/mol

Reactant: CC1CCSC(=O)N1O
Product: C=CCCS/C(O)=N/O
Barrier: 263 ± 3 kJ/mol
Reaction energy: 109 ± 3 kJ/mol

Reactant: CC1CCSC(=O)N1O
Product: CC1=NC(=O)SCC1.O
Barrier: 297 ± 3 kJ/mol
Reaction energy: -86 ± 3 kJ/mol

Reactant: CC1CCSC(=O)N1O
Product: C=CCCSC(=O)NO
Barrier: 316 ± 3 kJ/mol
Reaction energy: 83 ± 3 kJ/mol

Reactant: CC1CCSC(=O)N1O
Product: C/C(CCSC=O)=N\O
Barrier: 339 ± 3 kJ/mol
Reaction energy: 51 ± 3 kJ/mol

Reactant: CN1CC(SS)CC1=N
Product: CNCC(CC#N)SS
Barrier: 307 ± 3 kJ/mol
Reaction energy: 43 ± 3 kJ/mol

Reactant: CN1CC(SS)CC1=N
Product: CN1CC(=S)CC1=N.S
Barrier: 308 ± 3 kJ/mol
Reaction energy: 92 ± 3 kJ/mol

Reactant: CN1CC(SS)CC1=N
Product: CNC1=NCC(SS)C1
Barrier: 337 ± 3 kJ/mol
Reaction energy: 3 ± 3 kJ/mol

Reactant: CN1CC(SS)CC1=N
Product: CC(CN(C)C#N)SS
Barrier: 424 ± 3 kJ/mol
Reaction energy: 62 ± 3 kJ/mol